Calculated reaction energies (gas phase, electronic energies; relative to separate molecules; products apart, ions in contact; closed-shell steps only; from a machine-learned potential)

CC(CN)SO.CC/C(N)=N\F

| product | reaction energy (kJ/mol) | kind |
|---|---|---|
| CC[C@](N)(NF)NC[C@@H](C)SO | -4 ± 4 | addition |
| CC.CC(C[NH3+])SO.N#C[N-]F | 128 ± 4 | loss of ethane |

COC(=O)SC.FC1=CC=[PH]=N1

| product | reaction energy (kJ/mol) | kind |
|---|---|---|
| CO.CSC(=O)P1=CC=C(F)N=1 | 36 ± 4 |  |
| CO[C@]1(SC)O[C@H]2C=C(F)N1P2 | 164 ± 4 | [3+2] cycloaddition |
| COC(OP1=CC=C(F)N=1)SC | -14 ± 4 | addition |

O=C=C1[C@H](O)[C@]12CS2

| product | reaction energy (kJ/mol) | kind |
|---|---|---|
| O=C=CC1(C=O)CS1 | -147 ± 2 |  |
| O=CC1(C#CO)CS1 | -9 ± 2 |  |
| O=CC1=C(C=S)C1O | 25 ± 2 |  |

C#CC(=S)CC

| product | reaction energy (kJ/mol) | kind |
|---|---|---|
| C#C/C(S)=C\C | 3 ± 2 | [1,3] hydrogen shift |
| C=C.C=C=C=S | 120 ± 2 | loss of ethylene |
| C#C/C(S)=C/C | 3 ± 2 | [1,3] hydrogen shift |
| C1CC2=C(C1)S2 | 99 ± 2 |  |
| C=C1C(=S)C1C | 50 ± 2 |  |

CSN=C=C(Cl)NN

| product | reaction energy (kJ/mol) | kind |
|---|---|---|
| C=S.N#CC(Cl)NN | -37 ± 2 |  |
| CS/N=C/C(Cl)=N/N | -137 ± 3 | [1,3] hydrogen shift |
| CS/N=C\C(Cl)=N\N | -123 ± 2 | [1,3] hydrogen shift |
| CS/N=C(\N)C(=N)Cl | -254 ± 2 | [1,3] shift of a group |
| CSNC#CCl.N=N | 157 ± 2 |  |

N=NC1=CCC(Cl)CO1

| product | reaction energy (kJ/mol) | kind |
|---|---|---|
| Cl[C@H]1COC2=NN[C@H]2C1 | 46 ± 3 | ring closure (ring of 4) |
| C=CC(=O)N=N.C=CCl | 124 ± 3 | retro-[4+2] cycloaddition |
| Cl.N=NC1=CC=CCO1 | 76 ± 3 | loss of hydrogen chloride |
| Cl.N=NC1=CCC=CO1 | 68 ± 3 | loss of hydrogen chloride |
| N/N=C1/C=CC(Cl)CO1 | -53 ± 3 | [1,5] hydrogen shift |
| N/N=C1\C=CC(Cl)CO1 | -23 ± 3 | [1,5] hydrogen shift |
| C=C(Cl)CCC(=O)N=N | 4 ± 3 |  |
| C=C(Cl)C/C=C(\O)N=N | 17 ± 3 |  |